[1,3] hydrogen shift: 18 computed examples (electronic energies, gas phase; closed-shell steps only; machine-learned potential)

(reaction energy; kcal/mol)
- OC=C=C1CO1 → O=C/C=C1/CO1: -27 ± 1
- CP(N)C(O)CCN=S → CP(N)C(O)C/C=N/S: -17 ± 2
- C=C(CC)[C@H](S)[C@H](O)C(=C)S → C=C(CC)[C@H](S)[C@H](O)C(C)=S: -5 ± 1
- CC(C)(O)C(=O)/C(O)=C\Br → CC(C)(O)C(=O)C(=O)CBr: -11 ± 1
- CC(=S)C1C=C1N → C=C(S)C1C=C1N: 7 ± 1
- C/C=C(\F)C(=S)CC → C/C=C(F)/C(S)=C/C: 2 ± 1
- C=C(NC)SC → C=C([N-]C)[SH+]C: 55 ± 1
- BCNC(=C)C → BCN=C(C)C: -2 ± 1
- C[C@](N)(O)[C@H]1C=NCC1 → CC([NH3+])(O)C1=C[N-]CC1: 58 ± 1
- CC/C(C)=N/C#CON → C/C=C(\C)NC#CON: 7 ± 1
- CC(=O)CCSC#CCl → C=C(O)CCSC#CCl: 12 ± 1
- C[BH-](C)/[O+]=C/CC(C)=O → C=C(O)C/C=[O+]/[BH-](C)C: 10 ± 1
- C=CC(Cl)/N=C/C → C=CNC(Cl)C=C: 4 ± 1
- C=C1[C@H](C)C(=O)C[C@@H]1N → C=C1C(C)=C(O)CC1N: 4 ± 1
- CCC1CN=C1COC=O → CCC1CN/C1=C/OC=O: 5 ± 1
- CC(=O)C(=O)OCN → C=C(O)C(=O)OCN: 4 ± 1
- NO[C@H](O)[C@H]1CN1 → NO[C-](O)C1C[NH2+]1: 70 ± 1
- CCCCC(=N)O → CCC/C=C(/N)O: 13 ± 1